Lowest calculated barriers found (gas phase, electronic energies; reactants and products apart; closed-shell steps only)

reaction, barrier, reaction energy (kcal/mol)
N=C1CNO1.O[C@H]1CO[C@@H]1Cl -> N=C(CNO)O[C@H]1CO[C@@H]1Cl | 47.6 ± 0.8 | -26.9 ± 0.8
N=C1CNO1.O[C@H]1CO[C@@H]1Cl -> CNOC(=N)O[C@H]1CO[C@@H]1Cl | 72.5 ± 0.8 | -25.9 ± 0.8
CC(C)=C(S)CN -> CC(C)C(=S)CN | 47.3 ± 0.5 | -2.4 ± 0.5
CC(C)=C(S)CN -> C=C(C)[C-](S)C[NH3+] | 50.3 ± 0.5 | 49.4 ± 0.5
CC(C)=C(S)CN -> C=C(S)C(C)(C)N | 74.0 ± 0.5 | -0.5 ± 0.5
CC(C)=C(S)CN -> CC(C)C1(S)CN1 | 77.6 ± 0.5 | 10.8 ± 0.5
CC(C)=C(S)CN -> CC(C)=C=CN.S | 79.9 ± 0.5 | 30.5 ± 0.5
CC(C)=C(S)CN -> CC(C)/C(S)=C\N | 86.2 ± 0.5 | -3.6 ± 0.5
CC(C)=C(S)CN -> C=N.CC(C)=CS | 101.4 ± 0.5 | 22.3 ± 0.5
C[C@H]1O[C@]1(C)[C@H](C)Br -> Br.C=C[C@@]1(C)O[C@@H]1C | 52.0 ± 0.6 | 22.6 ± 0.6
C[C@H]1O[C@]1(C)[C@H](C)Br -> C=C([C@@H](C)O)[C@H](C)Br | 60.8 ± 0.6 | -5.5 ± 0.6
C[C@H]1O[C@]1(C)[C@H](C)Br -> CC(=O)[C@H](C)[C@H](C)Br | 61.3 ± 2.1 | -22.3 ± 0.6
C[C@H]1O[C@]1(C)[C@H](C)Br -> C=C[C@](C)(O)[C@H](C)Br | 61.8 ± 0.6 | -7.7 ± 0.6
C[C@H]1O[C@]1(C)[C@H](C)Br -> C/C(Br)=C(/C)C(C)O | 64.0 ± 0.6 | -6.8 ± 0.6